Calculated reactions, lowest barriers found (gas phase, no zero-point energy; reactants and products apart; from a machine-learned potential, ±0.8 kcal/mol)

C=CC=C.CCC=C=O
- C=C[C@@H]1CC(=O)[C@H]1CC: reaction energy -25 kcal/mol   barrier 21 kcal/mol
- C=CC(C)OC#CCC: reaction energy 14 kcal/mol   barrier 45 kcal/mol
- C=CCCOC#CCC: reaction energy 17 kcal/mol   barrier 51 kcal/mol

CC(=C=O)c1ccc(Cl)cc1.O=[O+][O-]
- CC1(c2ccc(Cl)cc2)OOOC1=O: reaction energy -72 kcal/mol   barrier 4 kcal/mol
- CC(=C=O)[C@@]12C=CC(Cl)=C[C@@H]1OOO2: reaction energy -20 kcal/mol   barrier 11 kcal/mol
- CC(=C=O)C1=C[C@@H]2OOO[C@]2(Cl)C=C1: reaction energy -23 kcal/mol   barrier 14 kcal/mol

Br.CC(=C=O)C(C)C
- CC(C)C(C)C(=O)Br: reaction energy -31 kcal/mol   barrier 8 kcal/mol
- C/C(=C(/O)Br)C(C)C: reaction energy -12 kcal/mol   barrier 29 kcal/mol
- C/C(=C(\O)Br)C(C)C: reaction energy -9 kcal/mol   barrier 30 kcal/mol

C#CN([C@@H](O)Cl)[C@@H](C)C#CO
- C#CN(C=O)C(C)C#CO.Cl: reaction energy -3 kcal/mol   barrier 16 kcal/mol
- C=C=NC(C)C#CO.O=CCl: reaction energy -3 kcal/mol   barrier 42 kcal/mol
- C#CN([C@@H](O)Cl)[C@@H](C)C=C=O: reaction energy -31 kcal/mol   barrier 42 kcal/mol
- C#CNC(C)C#CO.O=CCl: reaction energy 11 kcal/mol   barrier 48 kcal/mol
- C=C=NC(O)Cl.C=CC#CO: reaction energy 6 kcal/mol   barrier 48 kcal/mol
- C#C/N=C(\O)Cl.CC=C=CO: reaction energy 1 kcal/mol   barrier 55 kcal/mol